Calculated relative energies of isomers, kcal/mol (gas phase, electronic energies; best shapes found; ±0.6 kcal/mol)

| isomer | energy |
|---|---|
| CC/C=N\C(=O)N(C)C | 0.0 |
| C=CN(C)C(=O)N(C)C | 5.7 |
| C=C/N=C(\OC)N(C)C | 30.0 |